Calculated reactions (electronic energies, gas phase; reactants and products apart; ±0.03 eV)

C1SSC([OH:1])=[CH:2]1.N1C2N1[CH:4]=[CH:3]2 → C1SSC(=[O:1])[C@H:2]1[C@H:4]1N2N[C@@H]2[CH2:3]1 (addition): broken O1–H5; formed C2–C4, H5–C3; activation energy 0.65 eV; ΔE -2.59 eV

C1SSC([OH:1])=[CH:2]1.N1C2N1[CH:4]=[CH:3]2 → C1SSC(=[O:1])[C@@H:2]1[C@@H:3]1[C@H]2NN2[CH2:4]1 (addition): broken O1–H5; formed C2–C3, H5–C4; activation energy 0.67 eV; ΔE -2.56 eV

C1SSC([OH:1])=[CH:2]1.N1C2N1[CH:4]=[CH:3]2 → C1SSC(=[O:1])[C@H:2]1[C@@H:3]1[C@H]2NN2[CH2:4]1 (addition): broken O1–H5; formed C2–C3, H5–C4; activation energy 0.67 eV; ΔE -2.60 eV

C1=CN2NC12.C1SSC([OH:1])=[CH:2]1 → C1=CN2NC12.C1SSC(=[O:1])[CH2:2]1 (hydrogen shift, carried by another molecule): broken O1–H3; formed C2–H3; activation energy 1.16 eV; ΔE -0.88 eV